[4+2] cycloaddition, calculated (gas phase, no zero-point energy; relative to separate molecules; closed-shell steps only; from a machine-learned potential)

(barrier, reaction energy; kcal/mol)
FC(F)(F)c1ccco1.c1ccoc1>>FC(F)(F)[C@]12C=C[C@H](O1)[C@@H]1C=CO[C@@H]12  31.6 ± 1.0  1.1 ± 1.0
C=CC(=C)C.O=Cc1ccco1>>CC1=CC[C@]2(C=O)OC=C[C@@H]2C1  29.3 ± 0.5  -23.8 ± 0.5
C#Cc1ccco1.O=CO>>O[C@H]1C=C=C2OC=C[C@H]2O1  49.4 ± 0.4  33.5 ± 0.5
C=O.Oc1ccccc1>>O[C@@]12C=C[C@@H](C=C1)OC2  39.4 ± 0.4  21.2 ± 0.4
N#CC=O.Nc1ccccc1>>N[C@@]12C=C[C@@H](C=C1)N=C2C=O  39.7 ± 0.9  19.4 ± 0.8
C=COC.FC(F)c1ccco1>>CO[C@H]1C[C@@]2(C(F)F)C=C[C@@H]1O2  26.1 ± 0.8  -12.6 ± 0.8
O=CS.Oc1ccccc1>>OC1=C[C@H]2C=C[C@@H]1[C@H](S)O2  45.9 ± 0.7  28.4 ± 0.7
COC(=O)C=O.Oc1ccccc1>>COC(=O)[C@H]1O[C@@]2(O)C=C[C@@H]1C=C2  28.6 ± 0.5  13.7 ± 0.5
COC(=O)C=O.Nc1ccccc1>>COC1=CO[C@]2(N)C=CC=C[C@@H]2O1  73.1 ± 0.9  36.9 ± 1.0
C=CN(C)C.O=C(O)c1ccco1>>CN(C)[C@H]1C[C@]2(C(=O)O)C=C[C@H]1O2  29.6 ± 0.9  -4.8 ± 0.9
C=CC(=C)C.O=C[SiH3]>>CC1=CCC([SiH3])OC1  21.9 ± 0.6  -30.0 ± 0.6
C=CC(=C)C.COC=O>>COC1CC=C(C)CO1  39.5 ± 0.4  -10.1 ± 0.4
C=CO.c1coc(-c2cccs2)c1>>O[C@H]1C[C@@H]2C=CSC2=C2OC=C[C@@H]21  36.6 ± 0.9  -3.3 ± 0.9
C=CC(=C)C.CC#Cc1ccco1>>CC#CC1=C[C@H]2CC=C(C)C[C@H]2O1  28.2 ± 0.6  -25.0 ± 0.5
C1=CCC=C1.O=CBr>>Br[C@H]1O[C@@H]2C=C[C@H]1C2  18.8 ± 0.6  -7.8 ± 0.6